Calculated reactions and barriers (gas phase, electronic energies; from a machine-learned potential, ±4 kJ/mol)

C/[N+](=C/c1ccc(C#N)c[cH:1]1)[BH2-:2]C → CN(/C=C1/C=CC(C#N)=C[CH2:1]1)[BH:2]C ([1,5] hydrogen shift): broken B2–H3; formed C1–H3; energy change -12 kJ/mol   barrier 108 kJ/mol

C/[N+](=C/[c:1]1cc[c:2](C#N)cc1)[BH2-:3]C → C[N+]1=C[C:1]2(C=C[CH:2](C#N)C=C2)[BH-:3]1C (rearrangement): broken B3–H4; formed C1–B3, C2–H4; energy change 96 kJ/mol   barrier 267 kJ/mol